Computed reactant, transition state and product (gas phase, no zero-point energy; ±0.7 kcal/mol)

CSC=C=C1CNC(C)C1 → C=C(C#CSC)CC(C)N

Start (Å)
C -1.05 4.43 1.72
S -0.89 2.72 2.24
C -1.08 1.93 0.67
C -0.47 0.82 0.36
C 0.16 -0.29 0.08
C 1.50 -0.39 -0.64
N 1.87 -1.81 -0.61
C 0.60 -2.55 -0.53
C -0.01 -2.71 -1.92
C -0.30 -1.70 0.38
H -1.02 5.04 2.62
H -2.01 4.59 1.22
H -0.24 4.72 1.06
H -1.79 2.39 -0.01
H 1.39 -0.06 -1.68
H 2.27 0.21 -0.18
H 2.38 -1.99 0.24
H 0.79 -3.54 -0.11
H -0.21 -1.73 -2.36
H -0.95 -3.25 -1.87
H 0.68 -3.24 -2.58
H -0.10 -1.94 1.43
H -1.37 -1.84 0.20

Saddle point (Å), 62.5 kcal/mol above the start
C -1.06 3.46 -1.12
S -0.59 3.23 0.60
C -0.26 1.54 0.61
C -0.09 0.67 1.56
C 0.57 -0.48 1.81
C 1.84 -0.47 0.98
N 1.12 -0.58 -0.33
C 0.22 -1.77 -0.16
C -0.99 -1.66 -1.06
C -0.12 -1.76 1.37
H -1.23 4.52 -1.26
H -1.98 2.91 -1.34
H -0.26 3.13 -1.78
H 0.43 0.53 -0.26
H 2.39 0.47 1.03
H 2.49 -1.32 1.12
H 1.70 -0.63 -1.16
H 0.81 -2.66 -0.42
H -1.57 -0.78 -0.79
H -1.62 -2.54 -0.93
H -0.71 -1.59 -2.11
H 0.28 -2.66 1.85
H -1.19 -1.73 1.52

Product (Å), +9.4 kcal/mol from the start
C -2.67 3.01 0.09
S -2.04 2.83 1.78
C -0.85 1.67 1.52
C 0.03 0.85 1.36
C 1.01 -0.18 1.17
C 2.31 0.07 1.37
N 1.75 -1.81 -1.33
C 0.40 -1.74 -0.77
C -0.35 -0.62 -1.47
C 0.50 -1.54 0.75
H -3.49 3.72 0.15
H -3.05 2.05 -0.27
H -1.90 3.39 -0.56
H 1.71 -1.86 -2.34
H 2.65 1.05 1.65
H 3.04 -0.71 1.23
H 2.22 -2.66 -1.02
H -0.15 -2.67 -0.92
H 0.18 0.32 -1.38
H -1.35 -0.50 -1.05
H -0.46 -0.85 -2.54
H 1.16 -2.31 1.15
H -0.49 -1.70 1.18

Bond lengths, start to saddle to product (Å; atoms in order): C3–H14 1.09, 1.50, 5.82; C6–N7 1.47, 1.49, 3.33; N7–H14 5.61, 1.30, 1.01


CCCC([SiH3])CNC → CCCC=[SiH2].CNC (loss of dimethylamine)

Start (Å)
C -0.91 -2.37 1.98
C -1.29 -1.04 1.34
C -0.14 -0.46 0.52
C -0.49 0.87 -0.16
Si -0.72 2.29 1.07
C 0.56 1.24 -1.22
N 0.68 0.22 -2.26
C 2.03 -0.30 -2.43
H -0.64 -3.10 1.21
H -1.73 -2.78 2.56
H -0.05 -2.25 2.64
H -1.59 -0.34 2.11
H -2.15 -1.18 0.69
H 0.73 -0.33 1.16
H 0.14 -1.17 -0.26
H -1.44 0.74 -0.69
H -0.47 1.83 2.46
H 0.25 3.37 0.78
H -2.07 2.86 1.01
H 0.32 2.21 -1.66
H 1.53 1.36 -0.72
H 0.35 0.59 -3.14
H 2.32 -0.83 -1.53
H 2.78 0.48 -2.62
H 2.05 -1.01 -3.25

Saddle point (Å), 80.0 kcal/mol above the start
C -1.52 -2.92 2.26
C -1.93 -1.54 1.76
C -0.82 -0.86 0.96
C -1.24 0.48 0.41
Si -0.53 2.06 0.84
C 0.91 1.34 -1.70
N 1.72 1.33 -2.79
C 3.11 0.94 -2.71
H -1.25 -3.57 1.43
H -2.32 -3.40 2.82
H -0.65 -2.84 2.92
H -2.21 -0.90 2.59
H -2.82 -1.62 1.12
H 0.06 -0.74 1.60
H -0.53 -1.54 0.15
H -2.08 0.45 -0.29
H 0.18 2.04 2.14
H 0.57 2.40 -0.25
H -1.47 3.20 0.76
H -0.14 1.54 -1.87
H 1.14 0.65 -0.90
H 1.42 1.84 -3.60
H 3.36 0.74 -1.68
H 3.76 1.74 -3.07
H 3.30 0.04 -3.30

Product (Å), +37.1 kcal/mol from the start
C -1.66 -3.16 2.48
C -2.13 -1.78 2.04
C -1.04 -1.02 1.28
C -1.50 0.33 0.81
Si -0.86 1.85 1.28
C 1.07 1.35 -2.11
N 1.90 1.72 -3.24
C 3.31 1.52 -2.95
H -1.38 -3.77 1.63
H -2.45 -3.68 3.03
H -0.79 -3.08 3.14
H -2.43 -1.19 2.91
H -3.01 -1.87 1.40
H -0.16 -0.91 1.93
H -0.73 -1.62 0.43
H -2.35 0.33 0.13
H 0.28 1.95 2.19
H 1.33 1.88 -1.18
H -1.38 3.11 0.75
H 0.02 1.56 -2.34
H 1.16 0.28 -1.92
H 1.75 2.69 -3.47
H 3.64 2.03 -2.03
H 3.92 1.88 -3.77
H 3.51 0.46 -2.82

Bond lengths, start to saddle to product (Å; atoms in order): C4–C6 1.53, 3.13, 4.02; Si5–H18 1.48, 1.59, 3.29; C6–H18 2.93, 1.82, 1.10